Computed reactions, easiest found (gas phase, electronic energies; relative to separate molecules; ±0.04 eV)

**C=C(S)C(=O)O.NCOC(=O)Cl**
* NCOC(O)(Cl)CC(=S)C(=O)O, barrier 1.61 eV; energy change 0.04 eV
* C=C(SC(O)(Cl)OCN)C(=O)O, barrier 1.82 eV; energy change 0.15 eV